Calculated reactions, lowest barriers found (gas phase, no zero-point energy; relative to separate molecules; products apart, ions in contact; closed-shell steps only)

reactant: CO[C@@]1(O)CP1O[C@@H](C)Cl
product: COC(=O)CPOC(C)Cl
barrier: 25.0 ± 0.7 kcal/mol
reaction energy: -29.3 ± 0.7 kcal/mol

reactant: CO[C@@]1(O)CP1O[C@@H](C)Cl
product: CC(Cl)OP1CC1=O.CO
barrier: 48.5 ± 0.7 kcal/mol
reaction energy: +24.7 ± 0.7 kcal/mol

reactant: CO[C@@]1(O)CP1O[C@@H](C)Cl
product: COC1=CP1OC(C)Cl.O
barrier: 72.1 ± 0.7 kcal/mol
reaction energy: +18.6 ± 0.7 kcal/mol

reactant: CO[C@@]1(O)CP1O[C@@H](C)Cl
product: CC(=O)Cl.COC1(O)CP1
barrier: 74.5 ± 0.8 kcal/mol
reaction energy: +15.7 ± 0.7 kcal/mol

reactant: CC#CN=C=O.CC(Cl)CF
product: CC=C=NC(=O)C(C)(Cl)CF
barrier: 72.8 ± 0.8 kcal/mol
reaction energy: -18.2 ± 0.8 kcal/mol

reactant: CC#CN=C=O.CC(Cl)CF
product: C/C(Cl)=C(\N=C=O)C(C)CF
barrier: 82.5 ± 2.1 kcal/mol
reaction energy: -42.6 ± 0.8 kcal/mol

reactant: CC1(N)CN2CN2C1=O
product: C[C@@]12CN3CN3[C@]1(O)N2
barrier: 65.4 ± 0.6 kcal/mol
reaction energy: +22.2 ± 0.6 kcal/mol

reactant: CC1(N)CN2CN2C1=O
product: C=C1CN2CN2C1=O.N
barrier: 70.1 ± 0.6 kcal/mol
reaction energy: +16.5 ± 0.6 kcal/mol

reactant: CC1(N)CN2CN2C1=O
product: [CH]N1CC(C)(N)C(O)=N1
barrier: 82.8 ± 0.7 kcal/mol
reaction energy: +19.0 ± 0.6 kcal/mol

reactant: C/C=C(\Cl)C[SiH3]
product: C=C(Cl)C(C)[SiH3]
barrier: 53.5 ± 0.5 kcal/mol
reaction energy: +3.1 ± 0.4 kcal/mol

reactant: C/C=C(\Cl)C[SiH3]
product: C=C=CC.[SiH3]Cl
barrier: 54.8 ± 0.4 kcal/mol
reaction energy: +9.1 ± 0.4 kcal/mol

reactant: C/C=C(\Cl)C[SiH3]
product: CC=C=C[SiH3].Cl
barrier: 62.9 ± 0.4 kcal/mol
reaction energy: +28.6 ± 0.4 kcal/mol

reactant: C/C=C(\Cl)C[SiH3]
product: C=CC(=C)Cl.[SiH4]
barrier: 82.1 ± 0.4 kcal/mol
reaction energy: +31.1 ± 0.4 kcal/mol

reactant: C=C(C)COC1(C)CC=C1F
product: C=C/C(F)=C(\C)OCC(=C)C
barrier: 34.8 ± 0.8 kcal/mol
reaction energy: -7.5 ± 0.8 kcal/mol

reactant: C=C(C)COC1(C)CC=C1F
product: C=C1CO[C@@]2(C)C[C@@H](C1)[C@@H]2F
barrier: 51.7 ± 0.8 kcal/mol
reaction energy: -19.1 ± 0.8 kcal/mol

reactant: C=C(C)COC1(C)CC=C1F
product: CC1=CO[C@@]2(C)C[C@@H](C1)[C@@H]2F
barrier: 54.1 ± 0.8 kcal/mol
reaction energy: -26.7 ± 0.8 kcal/mol

reactant: C=C(C)COC1(C)CC=C1F
product: C=C(C)C/C(F)=C\CC(C)=O
barrier: 86.2 ± 2.2 kcal/mol
reaction energy: -30.4 ± 0.8 kcal/mol

reactant: C=C(C)COC1(C)CC=C1F
product: C.C=C(C)COC1=CC=C1F
barrier: 99.1 ± 2.2 kcal/mol
reaction energy: +57.3 ± 0.8 kcal/mol

reactant: CCC(C)(CC)[C-]1C2O[S+]12
product: CCC(C)(CC)C(=S)C=O
barrier: 24.4 ± 2.1 kcal/mol
reaction energy: -25.1 ± 0.7 kcal/mol

reactant: C/C=C/C#COCO
product: C/C=C/C=C=O.C=O
barrier: 23.9 ± 0.3 kcal/mol
reaction energy: -14.1 ± 0.4 kcal/mol

reactant: C/C=C/C#COCO
product: C/C=C/C#CO.C=O
barrier: 49.4 ± 0.3 kcal/mol
reaction energy: +16.7 ± 0.3 kcal/mol

reactant: N/C(Br)=C(\N)CCO
product: C=C(N)C(N)Br.C=O
barrier: 37.0 ± 0.6 kcal/mol
reaction energy: +18.3 ± 0.6 kcal/mol

reactant: N/C(Br)=C(\N)CCO
product: NC(=C=[NH2+])CCO.[Br-]
barrier: 39.4 ± 0.6 kcal/mol
reaction energy: +24.4 ± 0.6 kcal/mol

reactant: N/C(Br)=C(\N)CCO
product: Br.N=C=C(N)CCO
barrier: 40.8 ± 0.6 kcal/mol
reaction energy: +32.3 ± 0.6 kcal/mol

reactant: N/C(Br)=C(\N)CCO
product: C=C/C(N)=C(/N)Br.O
barrier: 68.4 ± 0.6 kcal/mol
reaction energy: +10.8 ± 0.6 kcal/mol

reactant: N/C(Br)=C(\N)CCO
product: C/C(N)=C(/N)Br.C=O
barrier: 93.3 ± 0.6 kcal/mol
reaction energy: +19.5 ± 0.6 kcal/mol